Computed reactions and barriers (gas phase, electronic energies; reactants and products apart; closed-shell steps only; machine-learned potential)

C(=[O:3])[OH:4].CC(=O)C/[CH:1]=[CH:2]\C → CC(=O)C[CH2:1][CH:2](C)[O:3]C=[O:4] (addition): broken O4–H5; formed C1–H5, C2–O3; activation energy 34.6 ± 0.4 kcal/mol; ΔE = -17.5 ± 0.4 kcal/mol

CC(=O)[CH2:2]/C=[CH:1]\C.O[CH:4]=[O:3] → CC(=O)/[CH:2]=C\[CH:1](C)[CH:4](O)[OH:3] (addition): broken C2–H5; formed C1–C4, H5–O3; activation energy 44.9 ± 0.4 kcal/mol; ΔE = -2.5 ± 0.4 kcal/mol

C/[C:1](=C\[CH:2](F)[F:3])CO → C[C:1](/C=[CH:2]/F)(CO)[F:3] ([1,3] shift of a group): broken C2–F3; formed C1–F3; activation energy 59.1 ± 0.6 kcal/mol; ΔE = 3.5 ± 0.6 kcal/mol

OC/C(=C/[CH:2](F)[F:3])[CH3:1] → OCC(/C=[CH:2]/F)=[CH2:1].[FH:3] (loss of hydrogen fluoride): broken C1–H4, C2–F3; formed F3–H4; activation energy 62.0 ± 0.6 kcal/mol; ΔE = 17.9 ± 0.6 kcal/mol

C/[C:2](C[OH:3])=[CH:1]\C(F)F → C[C:2]1([CH2:1]C(F)F)C[O:3]1 (rearrangement): broken O3–H4; formed C1–H4, C2–O3; activation energy 66.8 ± 0.6 kcal/mol; ΔE = 6.2 ± 0.6 kcal/mol

C/C(CO)=[CH:1]\[CH:2](F)[F:3] → CC(CO)=[C:1]=[CH:2]F.[FH:3] (loss of hydrogen fluoride): broken C1–H4, C2–F3; formed F3–H4; activation energy 80.8 ± 0.6 kcal/mol; ΔE = 33.9 ± 0.6 kcal/mol

C/[C:1](=C\C(F)F)[CH2:2][OH:3] → C/[CH:1]=C\C(F)F.[CH2:2]=[O:3] (loss of formaldehyde): broken C1–C2, O3–H4; formed C1–H4; activation energy 93.7 ± 0.6 kcal/mol; ΔE = 20.7 ± 0.6 kcal/mol

CC/[CH:2]=C/C=[CH2:1].F[B:3](F)[F:4] → CC[CH:2](/C=C\[CH2:1][B:3](F)F)[F:4] (two become one): broken B3–F4; formed C1–B3, C2–F4; activation energy 33.5 ± 0.8 kcal/mol; ΔE = 19.8 ± 0.7 kcal/mol

CC/[CH:2]=C/C=[CH2:1].F[B:3](F)[F:4] → CC[CH:2](/C=C\[CH2:1][F:4])[B:3](F)F (two become one): broken B3–F4; formed C1–F4, C2–B3; activation energy 43.3 ± 0.8 kcal/mol; ΔE = 25.0 ± 0.7 kcal/mol

CC/C=C/[CH:2]=[CH2:1].F[B:3](F)[F:4] → CC/C=C/[CH:2]([CH2:1][F:4])[B:3](F)F (two become one): broken B3–F4; formed C1–F4, C2–B3; activation energy 43.7 ± 0.7 kcal/mol; ΔE = 23.6 ± 0.7 kcal/mol

C=C[CH:3]=[CH2:4].OB(O)/[CH:2]=C/C=[CH2:1] → C=C[C@H:3]1[C@H:2](B(O)O)C=C[CH2:1][CH2:4]1 ([4+2] cycloaddition): formed C1–C4, C2–C3; activation energy 19.3 ± 0.8 kcal/mol; ΔE = -37.6 ± 0.8 kcal/mol

C(C=[CH2:4])=[CH2:3].C=C/[CH:1]=[CH:2]/B(O)O → C=C[C@H:1]1[C@H:2](B(O)O)[CH2:4]C=C[CH2:3]1 ([4+2] cycloaddition): formed C1–C3, C2–C4; activation energy 21.9 ± 0.8 kcal/mol; ΔE = -35.0 ± 0.8 kcal/mol

C/C(=C/C=[CH2:1])[CH2:2]C → CC(/C=C\[CH3:1])=[CH:2]/C ([1,5] hydrogen shift): broken C2–H3; formed C1–H3; activation energy 41.2 ± 0.3 kcal/mol; ΔE = 0.6 ± 0.3 kcal/mol

CC/[C:1](C)=C\C=[CH2:2] → CC[C:1]1(C)C=C[CH2:2]1 (ring closure (ring of 4)): formed C1–C2; activation energy 48.5 ± 0.3 kcal/mol; ΔE = 11.8 ± 0.3 kcal/mol

CC/C(=C\C=[CH2:2])[CH3:1] → CCC(/C=C\[CH3:2])=[CH2:1] ([1,5] hydrogen shift): broken C1–H3; formed C2–H3; activation energy 72.9 ± 0.3 kcal/mol; ΔE = 3.1 ± 0.3 kcal/mol

C/C(=C/C=[CH2:1])[CH2:2][CH3:3] → CC(/C=C\[CH2:1][CH3:3])=[CH2:2] ([1,5] shift of a group): broken C2–C3; formed C1–C3; activation energy 74.2 ± 0.3 kcal/mol; ΔE = 3.0 ± 0.3 kcal/mol

C/C(=C/[CH:1]=[CH2:2])C[CH3:3] → CC1=C[CH2:1][CH2:2][CH2:3]C1 (rearrangement): broken C3–H4; formed C1–H4, C2–C3; activation energy 99.4 ± 0.4 kcal/mol; ΔE = -18.0 ± 0.3 kcal/mol

C/C=C/[NH2:1].C[N:2](C)[CH3:3] → C/C=C/[NH:1][CH3:3].C[NH:2]C (exchange): broken N1–H4, N2–C3; formed N1–C3, H4–N2; activation energy 80.9 ± 0.6 kcal/mol; ΔE = 3.6 ± 0.6 kcal/mol

C/[CH:2]=[CH:1]/N.CN(C)[CH3:3] → CN(C)[CH2:3][CH:2](C)[CH2:1]N (addition): broken C3–H4; formed C1–H4, C2–C3; activation energy 91.4 ± 0.6 kcal/mol; ΔE = -20.3 ± 0.6 kcal/mol